Computed reactions, easiest found (gas phase, electronic energies; reactants and products apart)

CN(N=S)C(O)=S
→ CN(N=S)C(=O)S: barrier 27.0 ± 0.5 kcal/mol   reaction energy -8.1 ± 0.5 kcal/mol  ([1,3] hydrogen shift)
→ CS/N=N/C(O)=S: barrier 53.7 ± 0.5 kcal/mol   reaction energy -1.0 ± 0.5 kcal/mol  ([1,3] shift of a group)
OC#CC1(O)CCN1
→ NCCC(O)=C=C=O: barrier 31.0 ± 0.6 kcal/mol   reaction energy -34.7 ± 0.6 kcal/mol
→ NCCC(=O)C#CO: barrier 38.2 ± 0.6 kcal/mol   reaction energy -16.6 ± 0.6 kcal/mol
→ O.O=C=C=C1CCN1: barrier 42.9 ± 0.6 kcal/mol   reaction energy -17.0 ± 0.6 kcal/mol  (loss of water)
→ N=CCC(O)=C=CO: barrier 49.4 ± 0.6 kcal/mol   reaction energy -20.3 ± 0.6 kcal/mol
→ O[C]C1=C(O)NCC1: barrier 50.8 ± 0.6 kcal/mol   reaction energy -26.2 ± 0.6 kcal/mol  ([1,2] shift of a group)
→ O.OC#CC1=NCC1: barrier 54.2 ± 0.6 kcal/mol   reaction energy 10.1 ± 0.6 kcal/mol  (loss of water)
→ O=C=CC1(O)CCN1: barrier 63.8 ± 0.6 kcal/mol   reaction energy -32.8 ± 0.6 kcal/mol
→ CCNC(=O)C#CO: barrier 79.7 ± 0.6 kcal/mol   reaction energy -30.4 ± 0.6 kcal/mol
ClCC1=CS1.O=C=C1N=N1
→ O=C=C1[N-]N1C1[S+]=C1CCl: barrier 17.2 ± 0.7 kcal/mol   reaction energy 6.0 ± 2.1 kcal/mol  (addition)